Calculated relative energies of isomers, kcal/mol (gas phase, electronic energies; best shapes found; from a machine-learned potential, ±0.8 kcal/mol)

| isomer | energy |
|---|---|
| C=NN(BC1=NCSC1)C(C)S | 0 |
| C=N/[N+]([BH2-]C1=NCSC1)=C(/C)S | 13 |
| C/N=[N+]1\[BH-](C2=NCSC2)C1(C)S | 29 |